Computed reactant, transition state and product (gas phase, no zero-point energy; machine-learned potential, ±0.3 kcal/mol)

C=CC1=COC=CO1 → C1=COC2CC=C2O1 (ring closure (ring of 4))

14
reactant, positions in Å
C 2.478 0.423 0.786
C 1.701 -0.019 -0.207
C 0.244 -0.029 -0.165
C -0.481 -0.290 0.926
O -1.858 -0.282 0.966
C -2.414 -0.146 -0.287
C -1.706 0.085 -1.385
O -0.334 0.230 -1.400
H 3.553 0.362 0.717
H 2.054 0.855 1.682
H 2.140 -0.396 -1.121
H -0.028 -0.548 1.867
H -3.484 -0.254 -0.295
H -2.153 0.179 -2.358

14
transition state, 38.7 kcal/mol above the reactant
C 1.777 0.561 0.900
C 1.726 0.029 -0.426
C 0.427 -0.375 -0.534
C -0.066 -0.516 0.786
O -1.388 -0.245 1.049
C -2.099 0.109 -0.079
C -1.652 -0.047 -1.325
O -0.389 -0.501 -1.642
H 2.628 0.397 1.557
H 1.190 1.438 1.122
H 2.545 -0.134 -1.110
H 0.342 -1.236 1.472
H -3.083 0.484 0.138
H -2.250 0.205 -2.184

14
product, +8.3 kcal/mol relative to the reactant
C 1.483 0.334 1.032
C 1.752 0.193 -0.470
C 0.523 -0.289 -0.684
C 0.110 -0.332 0.741
O -1.069 0.434 0.961
C -1.932 0.229 -0.083
C -1.608 -0.243 -1.295
O -0.317 -0.539 -1.712
H 2.131 -0.205 1.720
H 1.362 1.366 1.355
H 2.591 0.452 -1.094
H -0.022 -1.324 1.174
H -2.953 0.489 0.143
H -2.343 -0.396 -2.065

Changing bonds at start, saddle and product (Å; atoms numbered as listed): C1-C4 3.05, 2.14, 1.55